Loss of ethylene: 12 computed examples (gas phase, no zero-point energy; products apart; closed-shell steps only)

(reaction energy, barrier; kJ/mol)
- C=C(CN)C(CC)C(C)=S → C=C.C=C(/C=C(/C)S)CN: 109 ± 3, 218 ± 3
- C=C=C(/C=C(\O)NC)CC → C=C.CC#C/C=C(\O)NC: 119 ± 3, 224 ± 3
- CCN1CC(Br)=N1 → BrC1CN=N1.C=C: 108 ± 2, 239 ± 2
- C=C(Cl)C(N)(O)CC → C/C(Cl)=C(\N)O.C=C: 94 ± 2, 243 ± 2
- CCC(C)/C(Cl)=C/C=N → C/C=C(\Cl)CC=N.C=C: 127 ± 3, 261 ± 3
- C=NC1(CC)[C@H](C)[C@H]1C → C=C.CN=C1[C@H](C)[C@H]1C: 151 ± 3, 271 ± 3
- CC/C(C)=C/C(O)CC → C=C.CCC(C)/C=C\O: 105 ± 2, 274 ± 2
- CC/N=C\N(C)N → C=C.CN(N)C=N: 66 ± 2, 287 ± 2
- C=CC(C)(N)OOCC → C=C.C=CC(C)(N)OO: 90 ± 3, 287 ± 3
- CCN1CC(Br)=N1 → BrC1=NNC1.C=C: 108 ± 2, 333 ± 2
- CCCC[SiH2]O → C=C.CC[SiH2]O: 107 ± 2, 383 ± 9
- CCC(=C=N)C#N → C=C.N#CC=C=N: 116 ± 2, 383 ± 9